Lowest calculated barriers found (gas phase, electronic energies; products apart; closed-shell steps only; from a machine-learned potential)

From C[Si@H]1NCO[C@@H]1P
* C[SiH](C=P)NCO, ΔE = -2.3 ± 0.5 kcal/mol   barrier 48.9 ± 0.5 kcal/mol
* C[SiH2]NCOC=P, ΔE = 13.0 ± 0.5 kcal/mol   barrier 57.2 ± 0.5 kcal/mol
* C[SiH]1C=[PH2]OCN1, ΔE = -5.8 ± 0.5 kcal/mol   barrier 65.0 ± 2.1 kcal/mol  ([1,2] shift of a group)
* C=N[Si@H](C)[C@H](O)P, ΔE = 11.1 ± 0.5 kcal/mol   barrier 66.3 ± 0.5 kcal/mol
* C=[SiH]NCOCP, ΔE = 42.0 ± 0.5 kcal/mol   barrier 91.1 ± 0.5 kcal/mol

From CC(CN)/C(Cl)=C\Cl
* C/C=C(\Cl)CCl.C=N, ΔE = 21.8 ± 0.6 kcal/mol   barrier 49.6 ± 0.6 kcal/mol
* C/C=C(/Cl)CCl.C=N, ΔE = 23.4 ± 0.6 kcal/mol   barrier 55.7 ± 0.6 kcal/mol
* C=N.CC/C(Cl)=C\Cl, ΔE = 23.0 ± 0.6 kcal/mol   barrier 105.4 ± 0.6 kcal/mol

From C=NC(F)(BO)/C(C)=N/C
* CC1=C(F)N(BO)CN1C, ΔE = -25.1 ± 0.7 kcal/mol   barrier 31.4 ± 0.7 kcal/mol
* C/N=C(\C)C1(F)BOCN1, ΔE = -0.9 ± 0.7 kcal/mol   barrier 38.2 ± 0.7 kcal/mol
* C#N.CN/C(C)=C(/F)BO, ΔE = 6.3 ± 0.7 kcal/mol   barrier 45.9 ± 0.7 kcal/mol  (loss of hydrogen cyanide)

From COC(C)(SC)C1CCC1
* CC/C=C/C(C)(OC)SC, ΔE = -3.1 ± 0.7 kcal/mol   barrier 81.0 ± 2.1 kcal/mol
* C=S.CCC/C=C(\C)OC, ΔE = 20.2 ± 0.7 kcal/mol   barrier 83.4 ± 2.1 kcal/mol